Calculated barriers (gas phase, electronic energies; relative to separate molecules; ±4 kJ/mol)

C[C@H](O)[C@@H](S)Cl.S=C1NCCO1
- C[C@H](O)[C@H](Cl)S[C@]1(S)NCCO1: barrier 109 kJ/mol